Computed barriers and reaction energies (gas phase, electronic energies; reactants and products apart; closed-shell steps only; from a machine-learned potential, ±0.5 kcal/mol)

O[OH:3].[CH3:1][OH:2] → O[OH:3].[CH2:1]=[O:2].[H:4][H:6] (loss of hydrogen): broken C1-H4, O2-H5, O3-H6; formed H4-H6, H5-O3; barrier 64 kcal/mol, ΔE 29 kcal/mol

CC[CH2:1][OH:2].O[OH:3] → CC[CH2:1][O:3]O.[OH2:2] (exchange): broken C1-O2, O3-H4; formed C1-O3, O2-H4; barrier 69 kcal/mol, ΔE -7 kcal/mol